Lowest calculated barriers found (gas phase, electronic energies; reactants and products apart; closed-shell steps only)

Start: C[C@@]1(Br)CC[C@@H]1Cl

| product | barrier (kcal/mol) | reaction energy (kcal/mol) |
|---|---|---|
| Br.CC1=CCC1Cl | 56.1 ± 0.5 | 22.6 ± 0.5 |
| Br.C=C1CCC1Cl | 59.8 ± 0.5 | 23.9 ± 0.5 |
| C=C(C)Br.C=CCl | 63.1 ± 2.1 | 24.7 ± 0.5 |
| CC1(Br)C=CC1.Cl | 66.7 ± 0.5 | 22.6 ± 0.5 |
| C/C(Br)=C/Cl.C=C | 68.0 ± 2.1 | 26.7 ± 0.5 |
| C[C@]1(Br)C[C@@H](Cl)C1 | 84.4 ± 0.6 | -1.0 ± 0.5 |
| C=C(Br)C(Cl)CC | 101.2 ± 0.5 | -0.5 ± 0.5 |

Start: C=C(Br)N1CO1.COCC(O)O

| product | barrier (kcal/mol) | reaction energy (kcal/mol) |
|---|---|---|
| COC[C@@H](O)OC[C@@H](Br)N1CO1 | 49.1 ± 0.9 | -16.4 ± 0.8 |

Start: OCC(=S)C=S

| product | barrier (kcal/mol) | reaction energy (kcal/mol) |
|---|---|---|
| O=C/C(S)=C\S | 37.5 ± 2.0 | -9.3 ± 0.4 |
| S=C1COC1S | 48.7 ± 0.4 | 13.0 ± 0.4 |
| OCC(S)=C=S | 57.2 ± 2.1 | 5.9 ± 0.4 |
| S=C1COSC1 | 68.1 ± 0.4 | 3.7 ± 0.4 |

Start: CC#C/C(C=O)=C/C

| product | barrier (kcal/mol) | reaction energy (kcal/mol) |
|---|---|---|
| C=C/C(C#CC)=C\O | 31.5 ± 0.3 | 6.3 ± 0.3 |
| C=C=C1/C(=C/C)C1O | 64.6 ± 0.3 | 40.8 ± 0.3 |
| CC1=C=C2[C@@H](C)[C@@H]2O1 | 66.8 ± 0.3 | 65.8 ± 0.3 |
| C=CC(C#CC)C=O | 76.1 ± 0.3 | 7.0 ± 0.3 |
| C=CC(=C=CC)C=O | 78.8 ± 0.3 | 0.5 ± 0.3 |

Start: CCOCCCOC

| product | barrier (kcal/mol) | reaction energy (kcal/mol) |
|---|---|---|
| C=C.COCCCO | 71.3 ± 0.3 | 18.5 ± 0.3 |
| CC.COCCC=O | 89.5 ± 2.0 | 3.7 ± 0.3 |
| C=COC.CCOC | 90.2 ± 0.3 | 21.8 ± 0.3 |
| C=O.CCCOCC | 90.3 ± 2.0 | 8.6 ± 0.3 |
| CC=O.CCCOC | 100.2 ± 2.0 | 3.2 ± 0.3 |

Start: BCC1(Cl)OB1OC

| product | barrier (kcal/mol) | reaction energy (kcal/mol) |
|---|---|---|
| B/C=C(\Cl)B(O)OC | 38.0 ± 0.6 | -31.6 ± 0.6 |

Start: C/C(Br)=C/O.CCN(O)SP

| product | barrier (kcal/mol) | reaction energy (kcal/mol) |
|---|---|---|
| CCN(OC(C)(Br)CO)SP | 53.4 ± 0.8 | -17.2 ± 0.8 |

Start: CC(O)ON=C=C1CC1

| product | barrier (kcal/mol) | reaction energy (kcal/mol) |
|---|---|---|
| CC(=O)O.N#CC1CC1 | 19.0 ± 0.7 | -80.2 ± 0.6 |
| CC=O.ON=C=C1CC1 | 50.3 ± 0.6 | 15.7 ± 0.6 |
| CC=O.O=NC=C1CC1 | 51.4 ± 0.7 | 13.5 ± 0.6 |
| C=CO.O=NC=C1CC1 | 61.8 ± 0.6 | 22.8 ± 0.6 |